Lowest calculated barriers found (electronic energies, gas phase; reactants and products apart; closed-shell steps only)

**CC(=O)O.CC(=O)OC(=O)CC#N**
  CC(=O)OC(C)(O)OC(=O)CC#N   barrier 14 ± 1 kcal/mol   ΔE -5 ± 1 kcal/mol
  C=C(O)OC(O)(CC#N)OC(C)=O   barrier 38 ± 1 kcal/mol   ΔE 21 ± 1 kcal/mol
  C=C(O)OC(C)(O)OC(=O)CC#N   barrier 41 ± 1 kcal/mol   ΔE 20 ± 1 kcal/mol

* * *

**CCCC(=O)OC(C)=O.CCO**
  CCCC(=O)O.CCOC(C)=O   barrier 34 ± 1 kcal/mol   ΔE -16 ± 1 kcal/mol
  CCCC(O)(OCC)OC(C)=O   barrier 36 ± 1 kcal/mol   ΔE -13 ± 1 kcal/mol

* * *

**FCC1CC1.N**
  F.NCC1CC1   barrier 62 ± 1 kcal/mol   ΔE -2 ± 1 kcal/mol

* * *

**COP1BC[SiH](C)OC1=O**
  CO/P=C1\OBC[SiH](C)O1   barrier 18 ± 1 kcal/mol   ΔE -5 ± 1 kcal/mol
  COPB1C[SiH](C)OC1=O   barrier 24 ± 1 kcal/mol   ΔE 4 ± 1 kcal/mol
  COP1O[SiH](C)C[BH-]1C#[O+]   barrier 29 ± 1 kcal/mol   ΔE -20 ± 1 kcal/mol
  CO/P=B\C[SiH](C)OC=O   barrier 49 ± 1 kcal/mol   ΔE 36 ± 1 kcal/mol
  COP(BC[Si](C)=O)C=O   barrier 58 ± 1 kcal/mol   ΔE 36 ± 1 kcal/mol

* * *

**N#CCCF.NO**
  N=C(CCF)NO   barrier 52 ± 1 kcal/mol   ΔE -13 ± 1 kcal/mol

* * *

**N=CN1OC1/C(F)=C(\N)F**
  NC1(F)NC=NOC=C1F   barrier 16 ± 1 kcal/mol   ΔE -23 ± 1 kcal/mol
  N=CN(O)/C=C(/F)C(=N)F   barrier 23 ± 1 kcal/mol   ΔE -23 ± 1 kcal/mol
  N=C(F)[C@]1(F)NC=N[C@@H]1O   barrier 29 ± 2 kcal/mol   ΔE -78 ± 1 kcal/mol
  N=CNC(=O)/C(F)=C(\N)F   barrier 37 ± 2 kcal/mol   ΔE -82 ± 1 kcal/mol
  N=C=NO/C=C(/F)C(N)F   barrier 48 ± 1 kcal/mol   ΔE -4 ± 1 kcal/mol
  N=CNO/C=C(\F)C(=N)F   barrier 50 ± 1 kcal/mol   ΔE -15 ± 1 kcal/mol

* * *

**C/C=C(/Cl)CO.N=C(S)CON**
  CCC(Cl)(CO)NC(=S)CON   barrier 29 ± 1 kcal/mol   ΔE -31 ± 1 kcal/mol
  C=C[C@](Cl)(CO)N[C@H](S)CON   barrier 40 ± 1 kcal/mol   ΔE -10 ± 1 kcal/mol
  CCC(Cl)(CO)/N=C(/S)CON   barrier 57 ± 1 kcal/mol   ΔE -16 ± 1 kcal/mol

* * *

**C=CC(=C)OC.CSCF**
  CO/C(C)=C/CCSCF   barrier 51 ± 2 kcal/mol   ΔE -22 ± 1 kcal/mol
  C=C[C@](C)(OC)[C@H](F)SC   barrier 53 ± 2 kcal/mol   ΔE -17 ± 1 kcal/mol
  CO/C(C)=C/CC(F)SC   barrier 53 ± 2 kcal/mol   ΔE -25 ± 1 kcal/mol
  C/C=C(\CC(F)SC)OC   barrier 57 ± 2 kcal/mol   ΔE -24 ± 1 kcal/mol